Isomers by computed energy, kJ/mol (gas phase, electronic energies; best shapes found; machine-learned potential, ±2 kJ/mol)

isomer,energy
C=C/C(C)=C(/O)C=S,0
C[C@@H]1C(=O)C(=S)[C@H]1C,14
C=CC(C)C(=O)C=S,29
C/C=C/CSC=C=O,33
C=CC(C)C(O)=C=S,97

isomer,energy
CC(C)=C(F)C(C)Cl,0
CC(C)=C(F)CCCl,0
C/C(Cl)=C(/F)C(C)C,8

isomer,energy
CC#CCC([O-])(COC(C)=O)OC,0
C=C([O-])OCC(O)(CC#CC)OC,34
C[C-]=C=CC(O)(COC(C)=O)OC,78
[CH2-]C#CCC(O)(COC(C)=O)OC,86

isomer,energy
CC1(CCC(=O)O)CN1,0
CCC1(C)CNOC1=O,78
CC1CCC(=O)ONC1,80
C[C@@]12CC[C@]1(O)ONC2,173
CC1(CNO)CCC1=O,191